[R]C(N)C(=O)NCC=O: computed barriers for 7 substituents R (gas phase, no zero-point energy; products apart; closed-shell steps only; lowest routes found; from a machine-learned potential, ±0.7 kcal/mol)

R = vinyl: C=CC(N)C(=O)NCC=O → C=CCN.O=C=NCC=O

| R | barrier (kcal/mol) | reaction energy (kcal/mol) |
|---|---|---|
| H | 95 | 22 |
| vinyl | 102 | 22 |
| 4-aminophenyl | 104 | 23 |
| ethyl | 93 | 22 |
| aminomethyl | 90 | 23 |
| trimethylsilyl | 103 | 26 |
| 2-furyl | 99 | 20 |